Computed reactions and barriers (gas phase, no zero-point energy; closed-shell steps only)

BCC[C@:1]1([OH:2])[C@](C)(F)[O:3]1>>BCC[C:1](C(C)(F)[OH:3])=[O:2]
broken C1-O3, O2-H4; formed O3-H4
barrier 1.19 ± 0.03 eV; reaction energy -0.90 ± 0.03 eV

C[C@]1(F)[C@:2](CC[BH2:1])([OH:3])[O:4]1>>CC(F)([C:2]1=[O+:3][BH2-:1]CC1)[OH:4]
broken C2-O4, O3-H5; formed B1-O3, O4-H5
barrier 1.24 ± 0.03 eV; reaction energy -1.34 ± 0.03 eV

BC[CH2:1][C@:2]1(O)[C@](C)(F)[O:3]1>>BC/[CH:1]=[C:2](/O)C(C)(F)[OH:3]
broken C1-H4, C2-O3; formed O3-H4
barrier 2.08 ± 0.03 eV; reaction energy -0.48 ± 0.03 eV

BCC[C@@]1(O)[O:1][C@:2]1(F)[CH3:3]>>BCCC(O)([OH:1])[C:2](F)=[CH2:3]
broken O1-C2, C3-H4; formed O1-H4
barrier 2.65 ± 0.03 eV; reaction energy -0.27 ± 0.03 eV

O=NC1=[CH:1][CH2:2]C=C1>>O=NC1=CC=[CH:2][CH2:1]1
broken C2-H3; formed C1-H3
barrier 1.19 ± 0.02 eV; reaction energy -0.10 ± 0.09 eV

C=C(C)[CH:1]1NCC(=[O:4])[S:3][CH2:2]1>>C=C(C)[C:1](NCC(=[S:3])[OH:4])=[CH2:2]
broken C1-H5, C2-S3; formed O4-H5
barrier 2.64 ± 0.03 eV; reaction energy +0.46 ± 0.03 eV

C=C(C)C1NC[C:3](=O)[S:2][CH2:1]1>>C=C(C)C(NC[CH:3]=O)[CH:1]=[S:2]
broken C1-H4, S2-C3; formed C3-H4
barrier 3.15 ± 0.03 eV; reaction energy +1.15 ± 0.03 eV

C=C(C)C1C[S:1][C:2](=O)[CH2:3]N1>>C=C(C)C(C[SH:1])N[CH:3]=[C:2]=O
broken S1-C2, C3-H4; formed S1-H4
barrier 3.38 ± 0.03 eV; reaction energy +1.43 ± 0.03 eV

C=C(C)[CH:1]1[CH2:2]SC(=O)C[NH:3]1>>C=C(C)/[CH:1]=[N:3]/CC(=O)S[CH3:2]
broken C1-C2, N3-H4; formed C2-H4
barrier 3.77 ± 0.09 eV; reaction energy +0.24 ± 0.03 eV